Lowest calculated barriers found (gas phase, electronic energies; relative to separate molecules; products apart, ions in contact; ±0.6 kcal/mol)

From OCc1ccc[nH]1.[SiH4]

| product | barrier (kcal/mol) | reaction energy (kcal/mol) | kind |
|---|---|---|---|
| [H][H].[SiH3]OCc1ccc[nH]1 | 35.8 | -15.2 |  |
| OCC1([SiH3])C=CCN1 | 42.1 | 0.4 | addition |
| OC[C@@H]1C=C[C@@H]([SiH3])N1 | 42.5 | 0.1 | addition |


From Fc1ccc[nH]1.[SiH4]

| product | barrier (kcal/mol) | reaction energy (kcal/mol) | kind |
|---|---|---|---|
| F[C@@H]1C=C[C@@H]([SiH3])N1 | 38.8 | -11.4 | addition |
| FC1([SiH3])C=CCN1 | 39.6 | -8.4 | addition |


From CS(=O)c1ccc[nH]1.[SiH4]

| product | barrier (kcal/mol) | reaction energy (kcal/mol) | kind |
|---|---|---|---|
| C[SH+]c1ccc[nH]1.[O-][SiH3] | 22.2 | -13.2 |  |
| CS(=O)C1([SiH3])C=CCN1 | 45.3 | -1.9 | addition |
| CS(=O)C1C=CC([SiH3])N1 | 46.9 | -1.0 | addition |
| CSC1=[NH+]C=CC1.[O-][SiH3] | 48.4 | -5.0 |  |